Computed barriers and reaction energies (gas phase, electronic energies; relative to the pair in contact; products in contact; closed-shell steps only; ±0.8 kcal/mol)

N#C[CH2:4][C:1](=O)CS(=O)(=O)[CH3:3].[Cl-:2]>>N#C[CH3:4].O=S([O-])(C[C:1](=O)[Cl:2])=[CH2:3]
broken C1–C4, C3–H5; formed C1–Cl2, H5–C4
activation energy 56 kcal/mol   energy change 42 kcal/mol

CS(=O)(=O)[CH2:1]C(=O)CC#N.[Cl-:2]>>CS(=O)([O-])=[CH:1]C(=O)CC#N.[ClH:2]
broken C1–H3; formed Cl2–H3
activation energy 57 kcal/mol   energy change 10 kcal/mol